Isomers, calculated energies in kcal/mol (electronic energies, gas phase; best shapes found)

C1=CS/C(=C2\C[SiH2]S2)C1  0
[SiH3]CC(=S)c1cccs1  3 ± 1
[SiH3]/C=C(\S)c1cccs1  10 ± 1
S=C1C[SiH2]C12C=CCS2  25 ± 1
[SiH2-]CC(=S)C1=[S+]C=CC1  57 ± 2

C[SiH2]/C(C)=C\C(C)=N  0
C[SiH2]C(C)=C=C(C)N  16 ± 1
C=C([NH3+])/[C-]=C(\C)[SiH2]C  77 ± 1

CP(C)C1(S)CCC(=O)O1  0
CP(C)C(=S)CCC(=O)O  1 ± 1
CCC(=O)OC(=S)P(C)C  13 ± 1
CP(C)C1CCC(=O)OS1  14 ± 1
CP(C)C1(S)CC=C(O)O1  25 ± 1

O=C1ONC(NCO)C(=O)O1  0
O=C(O)OCNC1NOC1=O  1 ± 1
O=C1OCNC(NO)C(=O)O1  3 ± 1
O=C1OCN2[C@@H](NO)[C@]2(O)O1  28 ± 1